Calculated reactions, lowest barriers found (gas phase, electronic energies; reactants and products apart)

Start: CC(=O)[C@H](N=N)[C@@](C)(Cl)Br

| product | barrier (eV) | reaction energy (eV) | kind |
|---|---|---|---|
| C=C=O.CC(Cl)(Br)/C=N/N | 2.13 ± 0.03 | 0.84 ± 0.03 | loss of ketene |
| C=C(Cl)Br.CC(=O)/C=N/N | 2.32 ± 0.03 | 0.79 ± 0.03 |  |
| C/C(O)=C(/N=N)C(C)(Cl)Br | 2.42 ± 0.03 | -0.01 ± 0.03 | [1,3] hydrogen shift |
| CC(=O)/C(N=N)=C(/C)Br.Cl | 2.45 ± 0.03 | 0.58 ± 0.03 | loss of hydrogen chloride |
| CC(=O)/C(=N\N)C(C)(Cl)Br | 2.58 ± 0.03 | -0.44 ± 0.03 | [1,3] hydrogen shift |
| CC(=O)/C(=N/N)C(C)(Cl)Br | 2.76 ± 0.03 | -0.34 ± 0.03 | [1,3] hydrogen shift |


Start: O[C@H]1O[C@@H]1C1CC1

| product | barrier (eV) | reaction energy (eV) | kind |
|---|---|---|---|
| O=CC(O)C1CC1 | 1.75 ± 0.01 | -0.73 ± 0.01 |  |
| O=C(O)CC1CC1 | 2.24 ± 0.01 | -1.74 ± 0.01 |  |
| O=COCC1CC1 | 2.81 ± 0.09 | -1.14 ± 0.01 |  |
| OC1C=CCCO1 | 2.82 ± 0.01 | -1.28 ± 0.01 |  |
| OC(O)C=C1CC1 | 3.04 ± 0.01 | -0.05 ± 0.01 |  |


Start: CSC(N=O)C(C)=C=O

| product | barrier (eV) | reaction energy (eV) | kind |
|---|---|---|---|
| CSC1C(C)=C([O-])[N+]1=O | 0.52 ± 0.03 | 0.25 ± 0.03 | ring closure (ring of 4) |
| C=S.CC(=C=O)/C=N/O | 1.43 ± 0.03 | 0.33 ± 0.03 |  |
| C/C(C=O)=C\N=O.C=S | 2.21 ± 0.03 | 0.94 ± 0.03 |  |
| CS/C(=N/O)C(C)=C=O | 2.70 ± 0.03 | -1.00 ± 0.03 | [1,3] hydrogen shift |


Start: C1=CCC=C1.COc1ccc(C2CO2)cc1

| product | barrier (eV) | reaction energy (eV) | kind |
|---|---|---|---|
| CO[C@]12C=CC([C@H]3CO3)=C[C@H]1[C@H]1C=C[C@@H]2C1 | 1.74 ± 0.04 | 0.18 ± 0.03 | [4+2] cycloaddition |


Start: [SiH3]C1CO1.c1ccncc1

| product | barrier (eV) | reaction energy (eV) | kind |
|---|---|---|---|
| C1=C[C@H]([SiH2][C@@H]2CO2)C=NC1 | 1.78 ± 0.03 | 0.04 ± 0.03 | addition |
| C1=C[C@H]([SiH2][C@H]2CO2)N=CC1 | 1.85 ± 0.03 | 0.08 ± 0.03 | addition |
| [SiH3]OC[CH-][n+]1ccccc1 | 2.01 ± 0.09 | -1.02 ± 0.03 |  |
| C1=CN([SiH2]C2CO2)C=CC1 | 2.21 ± 0.03 | -0.62 ± 0.03 | addition |
| C1=CC([SiH2]C2CO2)C=CN1 | 2.61 ± 0.03 | -0.01 ± 0.03 | addition |
| [SiH3][C@]1([C@H]2C=CCC=N2)CO1 | 2.78 ± 0.04 | 0.24 ± 0.03 | addition |
| [SiH3][C@H]1O[C@H]1[C@@H]1C=CCC=N1 | 2.97 ± 0.03 | 0.28 ± 0.03 | addition |


Start: CC[C@H]1O[C@H]1Cl

| product | barrier (eV) | reaction energy (eV) | kind |
|---|---|---|---|
| CCC(Cl)C=O | 1.89 ± 0.02 | -0.85 ± 0.02 |  |
| CCC(=O)CCl | 2.66 ± 0.09 | -1.03 ± 0.02 |  |
| CCCC(=O)Cl | 2.70 ± 0.09 | -1.40 ± 0.02 |  |


Start: C=CC1CO1.[SiH4]

| product | barrier (eV) | reaction energy (eV) | kind |
|---|---|---|---|
| C=CCCO[SiH3] | 2.05 ± 0.02 | -2.71 ± 0.02 |  |
| [SiH3]CCC1CO1 | 2.21 ± 0.02 | -1.32 ± 0.02 | addition |
| C[C@H]([SiH3])[C@@H]1CO1 | 2.31 ± 0.02 | -1.28 ± 0.02 | addition |
| C=CC(C)O[SiH3] | 2.44 ± 0.02 | -2.83 ± 0.02 |  |
| C=CC(O)C[SiH3] | 3.14 ± 0.09 | -1.85 ± 0.02 |  |


Start: O=C(O)C1CO1.S

| product | barrier (eV) | reaction energy (eV) | kind |
|---|---|---|---|
| OC(O)(S)C1CO1 | 1.70 ± 0.02 | 0.16 ± 0.02 | addition |
| O.O=C(S)C1CO1 | 2.01 ± 0.02 | 0.19 ± 0.02 |  |
| O=C(O)C(S)CO | 2.21 ± 0.02 | -1.54 ± 0.02 |  |